Computed activation energies (electronic energies, gas phase; relative to separate molecules; closed-shell steps only; from a machine-learned potential)

Reactions of C/C=C\CN(C)N(C)C#CCl
* C=NC/C=C\C.CN=C=CCl, activation energy 144 ± 3 kJ/mol

Reactions of COC(C)N(N)CCCl
* C=CN(N)CCCl.CO, activation energy 232 ± 3 kJ/mol

Reactions of CC[C@H]1O[Si@H](C)CC1=O
* C=C1O[Si@@H](C)O[C@@H]1CC, activation energy 215 ± 3 kJ/mol
* C=C.C[SiH]1CC(O)=CO1, activation energy 261 ± 3 kJ/mol
* C/C=C/C(=O)C[SiH](C)O, activation energy 276 ± 3 kJ/mol
* CC[C@H]1O[Si@H](C)C=C1O, activation energy 284 ± 3 kJ/mol
* C=[Si](C)OC(C=O)CC, activation energy 292 ± 3 kJ/mol
* CCC1=C(O)C[SiH](C)O1, activation energy 316 ± 3 kJ/mol

Reactions of C=C(C)/N=C(\C)C1CN1
* CC1=N[C@](C)([C@H]2CN2)C1, activation energy 182 ± 3 kJ/mol
* C=C(N=C(C)C)C1CN1, activation energy 186 ± 3 kJ/mol
* C=C(C)/N=C(C)/C=N/C, activation energy 301 ± 3 kJ/mol
* C=C(C)N1C[C@H]1[C@@H]1CN1, activation energy 327 ± 9 kJ/mol

Reactions of CP1CSC1=O.O=C1CC=CS1
* CP1CS[C@]1(O)[C@H]1C=CC(=O)S1, activation energy 159 ± 4 kJ/mol
* CP1CS[C@H]1O[C@H]1C=CC(=O)S1, activation energy 209 ± 4 kJ/mol

Reactions of CCC[C@H](O)C[C@H](C)N
* CCC/C=C\C(C)N.O, activation energy 303 ± 3 kJ/mol
* CC/C=C/CC(C)N.O, activation energy 313 ± 3 kJ/mol
* CC(N)CC=O.CCC, activation energy 381 ± 3 kJ/mol
* CC(C)N.CCCC=O, activation energy 395 ± 3 kJ/mol
* CC=N.CCCC(C)O, activation energy 455 ± 3 kJ/mol

Reactions of N/N=C/NO.[NH2+]=C(S)C(=O)[S-]
* NN(/C=N\O)C(N)(S)C(=O)S, activation energy 69 ± 3 kJ/mol

Reactions of CN[C@](C)(N)[C@@](C)(Br)CN
* CC(=N)C(C)(Br)CN.CN, activation energy 244 ± 3 kJ/mol

Reactions of C=C(Cl)C(C)C(C)=N
* C=C(Cl)/C(C)=C(\C)N, activation energy 278 ± 2 kJ/mol
* C=C=C(C)C(C)=N.Cl, activation energy 283 ± 2 kJ/mol
* C#CC(C)C(C)=N.Cl, activation energy 287 ± 2 kJ/mol
* C=C1NC[C@H](Cl)[C@@H]1C, activation energy 303 ± 9 kJ/mol
* C=C1N[C@](C)(Cl)[C@@H]1C, activation energy 336 ± 9 kJ/mol
* C.C=C(Cl)C(C)C#N, activation energy 389 ± 9 kJ/mol
* CC1=NC[C@H](Cl)[C@H]1C, activation energy 394 ± 2 kJ/mol
* C=C(Cl)CC.CC#N, activation energy 399 ± 3 kJ/mol

Reactions of ClC(Cl)C1CO1
* [CH2-]/[O+]=C\C(Cl)Cl, activation energy 245 ± 9 kJ/mol
* CC(=O)C(Cl)Cl, activation energy 260 ± 9 kJ/mol
* OCC=C(Cl)Cl, activation energy 280 ± 2 kJ/mol
* Cl.Cl/C=C1/CO1, activation energy 294 ± 2 kJ/mol
* OC[C-]1[Cl+]C1Cl, activation energy 299 ± 2 kJ/mol

Reactions of CC1NC(F)=C=CO1
* C#CC(=N)F.CC=O, activation energy 100 ± 2 kJ/mol
* CC=N.O=CC#CF, activation energy 120 ± 2 kJ/mol
* C=CNC(F)=C=CO, activation energy 179 ± 2 kJ/mol
* C#C/C(F)=N\C(C)O, activation energy 253 ± 2 kJ/mol
* CC1N=C=C=CO1.F, activation energy 256 ± 2 kJ/mol
* CC1N=C(F)C=CO1, activation energy 306 ± 2 kJ/mol

Reactions of C[C@H]1[C@@H]2O[C@](F)(ON)[C@H]12
* CC(C=O)/C=C(/F)ON, activation energy 194 ± 9 kJ/mol